Computed reactions, easiest found (gas phase, no zero-point energy; products apart; closed-shell steps only; from a machine-learned potential)

Start: CCON=C=C(C)OC
1. C=O.CC#CNOCC; activation energy 2.66 ± 0.03 eV, ΔE 1.19 ± 0.03 eV

Start: ClC/C=C1/CCOC1
1. C=CC1=COCC1.Cl; activation energy 1.93 ± 0.02 eV, ΔE 0.41 ± 0.02 eV
2. C=CC1(Cl)CCOC1; activation energy 2.08 ± 0.02 eV, ΔE 0.00 ± 0.02 eV
3. C=CC1=CCOC1.Cl; activation energy 2.36 ± 0.02 eV, ΔE 0.59 ± 0.02 eV
4. C=C(CC=O)CCCl; activation energy 3.22 ± 0.09 eV, ΔE -0.12 ± 0.02 eV
5. CC/C(C=O)=C/CCl; activation energy 3.76 ± 0.09 eV, ΔE -0.21 ± 0.02 eV

Start: N#CCC1([O-])OC(=O)C=C1N
1. N#CCC1(N)C=C([O-])OC1=O; activation energy 1.03 ± 0.03 eV, ΔE -0.18 ± 0.03 eV

Start: CC(=S)CN(C)C(N)O
1. CN1C[C@@](C)(S)O[C@@H]1N; activation energy 1.42 ± 0.03 eV, ΔE -0.46 ± 0.03 eV
2. CNCC(C)=S.NC=O; activation energy 1.56 ± 0.03 eV, ΔE 0.01 ± 0.03 eV
3. CC(=S)CN(C)C=O.N; activation energy 1.81 ± 0.03 eV, ΔE -0.27 ± 0.03 eV
4. CC(=S)CN(C)C=N.O; activation energy 1.94 ± 0.03 eV, ΔE 0.19 ± 0.03 eV
5. CNCC(C)=S.N=CO; activation energy 2.18 ± 0.03 eV, ΔE 0.48 ± 0.03 eV